Ring closure (ring of 6), calculated (electronic energies, gas phase; closed-shell steps only; ±0.7 kcal/mol)

barrier, reaction energy in kcal/mol
C=C/C(CB(O)O)=[O+]\C(C)=O → CC1=[O+]CC=C(CB(O)O)O1: 14.3, -7.7
C=C(C)/C=N\C(C)=O → CC1=CN=C(C)OC1: 27.8, -3.5
CC#C/C=N\C(C)=O → CC1=C=CN=C(C)O1: 31.2, 20.1
C#C/C=N\C(=O)CCC#N → N#CCCC1=NC=C=CO1: 33.7, 23.0
CS(=O)c1ccc(F)cc1 → C[S+]1OC2(F)C=C[C-]1C=C2: 83.0, 73.7
CS(=O)c1ccc(CCl)cc1 → C[S+]1OC2(CCl)C=C[C-]1C=C2: 84.1, 75.7